Substituent effects on [R]NC(=O)NCN ([1,3] hydrogen shift), calculated (gas phase, no zero-point energy; closed-shell steps only; lowest routes found; ±0.6 kcal/mol)

R = chloromethyl: NCNC(=O)NCCl → NC/N=C(/O)NCCl

| R | barrier relative to R = H (kcal/mol) | reaction energy (kcal/mol) |
|---|---|---|
| chloromethyl | -0.2 | 19.3 |
| trifluoromethoxy | 6.2 | 21.6 |
| H | 0.0 | 14.7 |
| fluoromethyl | 0.6 | 20.1 |
| cyano | 0.2 | 17.5 |
| difluoromethyl | 1.0 | 19.8 |
| methylsulfonyl | 1.4 | 19.1 |
(R = H: 50.3 kcal/mol)